Isomers by computed energy, kcal/mol (electronic energies, gas phase; best shapes found; ±0.6 kcal/mol)

| isomer | energy |
|---|---|
| C=C1SC(C)(Cl)CSN1C | 0.0 |
| C=C(Cl)CSN(C)C(C)=S | 1.8 |
| C/N=C(\C)SC(C)(Cl)C=S | 2.1 |
| C=C(NC)SC(C)(Cl)C=S | 6.7 |

| isomer | energy |
|---|---|
| C=C1CC=N/C1=C\C | 0.0 |
| C=CN=C(C=C)C=C | 23.4 |
| C=CC#CCCC=N | 31.7 |
| C=C=C(C=C)NC=C | 38.4 |